Calculated reactions, lowest barriers found (gas phase, electronic energies; reactants and products apart; closed-shell steps only)

C=C=N[C@](C)(Br)[C@@](C)(N)O

| product | reaction energy (kcal/mol) | barrier (kcal/mol) |
|---|---|---|
| CC1=N[C@](C)(Br)[C@@](C)(N)O1 | -33.0 ± 0.7 | 47.9 ± 0.7 |
| C=C/N=C(\C)Br.CC(=N)O | 4.7 ± 0.7 | 52.6 ± 0.7 |
| C=C/N=C(/C)Br.CC(N)=O | -11.6 ± 0.7 | 54.9 ± 0.7 |
| C=C=NC(C)(Br)C(C)=N.O | 14.3 ± 0.7 | 60.1 ± 0.7 |
| C=C=NC(C)(Br)C(=C)N.O | 19.6 ± 0.7 | 63.5 ± 0.7 |

---

CNO[Si@H](C)[C@@H](CF)N(C)O

| product | reaction energy (kcal/mol) | barrier (kcal/mol) |
|---|---|---|
| C/N=C/CF.CNO[SiH](C)O | -51.8 ± 0.8 | 30.4 ± 0.8 |
| C/N=C(\CF)[SiH](C)ONC.O | -20.7 ± 0.8 | 55.2 ± 0.8 |
| C=N[C@H](CF)[Si@@H](C)ONC.O | -24.2 ± 0.8 | 58.0 ± 0.8 |
| C=N.CN(O)[C@H](CF)[Si@@H](C)O | -20.8 ± 0.8 | 58.5 ± 0.8 |
| C=N.C[NH+]([O-])C(CF)[SiH](C)O | -10.8 ± 0.8 | 63.1 ± 0.8 |

---

CSN(C)C(=C=C[SiH3])C(C)C

| product | reaction energy (kcal/mol) | barrier (kcal/mol) |
|---|---|---|
| C/N=C(\C=C\[SiH3])C(C)C.C=S | 3.6 ± 0.8 | 37.3 ± 0.8 |
| CS/N=C(/C(C)=C\[SiH3])C(C)C | -25.9 ± 0.8 | 68.5 ± 0.8 |

---

CNO[C@H](C)[C@@H]1C[C@H](C)C1

| product | reaction energy (kcal/mol) | barrier (kcal/mol) |
|---|---|---|
| C=N.C[C@@H](O)[C@@H]1C[C@H](C)C1 | -17.2 ± 0.7 | 58.8 ± 0.7 |
| C=C[C@@H]1C[C@H](C)C1.CNO | 20.2 ± 0.7 | 66.6 ± 0.7 |

---

C[C@H]1OC[C@H]1Cl.O=C(F)OCF

| product | reaction energy (kcal/mol) | barrier (kcal/mol) |
|---|---|---|
| C[C@@H](OC(=O)OCF)[C@H](Cl)CF | -31.5 ± 0.8 | 66.3 ± 0.8 |

---

C[C@H]1C(CS)=CC[C@@H]1O

| product | reaction energy (kcal/mol) | barrier (kcal/mol) |
|---|---|---|
| C[C@@H]1[C@@H](O)CC[C@@]12CS2 | 1.2 ± 0.6 | 56.0 ± 0.6 |
| C=C[C@H](CS)[C@H](C)C=O | 13.3 ± 0.6 | 74.1 ± 0.6 |
| C.OC1C=CC(CS)=C1 | 21.9 ± 0.6 | 83.8 ± 2.1 |
| C/C=C(/CS)C(C)C=O | 8.7 ± 0.6 | 86.4 ± 0.6 |
| CC/C(=C\CC=O)CS | 9.8 ± 0.6 | 86.6 ± 0.6 |
| C[C@H]1[C@@H](CS)[C@H]2C[C@@H]1O2 | 22.8 ± 0.6 | 90.6 ± 0.8 |

---

CC1OC(=C=O)N1C

| product | reaction energy (kcal/mol) | barrier (kcal/mol) |
|---|---|---|
| C/C=[N+](\C)C([O-])=C=O | -7.6 ± 0.6 | 27.5 ± 0.6 |
| C=[N+]1/C(=C/[O-])OC1C | 3.1 ± 0.6 | 34.9 ± 0.6 |

---

O=C(/N=C/CCO)OF

| product | reaction energy (kcal/mol) | barrier (kcal/mol) |
|---|---|---|
| C=CNC(=O)OF.C=O | 17.4 ± 0.6 | 35.7 ± 0.6 |
| O=C(NC1CCO1)OF | 4.5 ± 0.6 | 51.2 ± 0.6 |
| O/C(=N\[C@H]1C[C@H]1O)OF | 25.9 ± 0.6 | 56.6 ± 0.6 |
| C/C=N/C(=O)OF.C=O | 19.8 ± 0.6 | 94.1 ± 0.7 |

---

NC1=C(C[SiH3])CS1

| product | reaction energy (kcal/mol) | barrier (kcal/mol) |
|---|---|---|
| C=C(C[SiH3])C(N)=S | -15.5 ± 0.5 | 22.4 ± 0.5 |
| [NH2+]=C=C(C[SiH3])C[S-] | 44.4 ± 0.5 | 55.4 ± 0.5 |
| C=C1CSC1=N.[SiH4] | 21.8 ± 0.5 | 57.6 ± 0.5 |

---

C=CC(N)(OC)N(C)CC

| product | reaction energy (kcal/mol) | barrier (kcal/mol) |
|---|---|---|
| C/C=C(\N)N(C)CC.C=O | 5.8 ± 0.7 | 36.7 ± 0.7 |
| C=[C-]C(N)(OC)[NH+](C)CC | 55.8 ± 0.7 | 62.6 ± 0.7 |
| C=C.CCN(C)C(=N)OC | 1.6 ± 0.7 | 67.7 ± 0.8 |
| C=C.C=CC(N)(NC)OC | 18.4 ± 0.7 | 69.9 ± 0.7 |

---

C#C/C(N)=C(\C=C=S)CF

| product | reaction energy (kcal/mol) | barrier (kcal/mol) |
|---|---|---|
| NC1=C=CC(=S)C=C1CF | -10.1 ± 2.1 | 20.6 ± 2.1 |

---

C#CC(=S)OCOC

| product | reaction energy (kcal/mol) | barrier (kcal/mol) |
|---|---|---|
| C=C=C=S.COC=O | -1.4 ± 0.6 | 55.2 ± 0.6 |
| C#CC=S.COC=O | 1.0 ± 0.6 | 66.8 ± 0.6 |
| C#CC1(S)COCO1 | -3.3 ± 0.6 | 73.7 ± 0.6 |
| COCOC=C=C=S | 0.3 ± 0.6 | 76.3 ± 0.6 |
| SC1=C=CCOCO1 | 4.8 ± 0.6 | 91.3 ± 0.6 |